Lowest calculated barriers found (gas phase, electronic energies; reactants and products apart; machine-learned potential)

CC(=O)CC(=[NH2+])CCC(=O)O
→ CC(=O)CC1=[NH+]C(O)(O)CC1: activation energy 1.47 ± 0.03 eV   ΔE = 0.45 ± 0.03 eV
CO[C@@]1(C)O[C@H]2CC=C21
→ C=CC1=COC1(C)OC: activation energy 0.86 ± 0.02 eV   ΔE = -1.63 ± 0.02 eV
NC(F)C(=O)Cl
→ Cl.N=CF.[C-]#[O+]: activation energy 1.69 ± 0.02 eV   ΔE = 0.84 ± 0.02 eV
→ F.N=CC(=O)Cl: activation energy 2.23 ± 0.02 eV   ΔE = 0.64 ± 0.02 eV
→ Cl.NC(F)=C=O: activation energy 2.54 ± 0.02 eV   ΔE = 1.82 ± 0.02 eV
→ O[C@@]1(Cl)N[C@H]1F: activation energy 2.83 ± 0.02 eV   ΔE = 1.42 ± 0.02 eV
CCC1C=CC=C=C1N
→ CCc1ccccc1N: activation energy 1.62 ± 0.03 eV   ΔE = -3.10 ± 0.03 eV
→ CCC/C=C\C=C=C=N: activation energy 3.90 ± 0.03 eV   ΔE = 0.06 ± 0.03 eV
C#CC(=O)C=S.FC1(P)C=CC1
→ F[C@@]1(P)C[C@@H]2C=C=C(C=S)O[C@@H]21: activation energy 1.14 ± 0.04 eV   ΔE = -0.77 ± 0.04 eV
→ F[C@@]1(P)C[C@H]2OC(C=S)=C=C[C@H]21: activation energy 1.17 ± 0.04 eV   ΔE = -0.70 ± 0.04 eV
→ F[C@@]1(P)C[C@H]2C=C=C(C=S)O[C@H]21: activation energy 1.20 ± 0.04 eV   ΔE = -0.67 ± 0.04 eV
→ F[C@@]1(P)C[C@@H]2OC(C=S)=C=C[C@@H]21: activation energy 1.25 ± 0.04 eV   ΔE = -0.73 ± 0.04 eV
→ C=C(C(=O)C=S)[C@@H]1C=C[C@@]1(F)P: activation energy 1.32 ± 0.04 eV   ΔE = -1.81 ± 0.04 eV
CC1=C(N)C(O)N1
→ CC(=N)/C(N)=C/O: activation energy 1.18 ± 0.02 eV   ΔE = -0.98 ± 0.02 eV
→ CC(=N)/C(N)=C\O: activation energy 1.48 ± 0.02 eV   ΔE = -0.98 ± 0.02 eV
Cc1con(N)so1.S=C1NCSS1
→ CC1(SC2=NCSS2)CON(N)SO1: activation energy 1.33 ± 0.05 eV   ΔE = -0.52 ± 0.04 eV
CC1=CC2ON12.O=CN=C=C=S
→ C=C1[C@@H](C(S)=C=NC=O)[C@@H]2ON12: activation energy 0.29 ± 0.09 eV   ΔE = -1.99 ± 0.09 eV
→ CC1=CC2(C(=C=S)/N=C\O)ON12: activation energy 1.52 ± 0.09 eV   ΔE = -2.00 ± 0.09 eV